Computed reactions, easiest found (gas phase, no zero-point energy; reactants and products apart; closed-shell steps only)

Start: CC(N)C1(Cl)OCCO1

| product | barrier (kcal/mol) | reaction energy (kcal/mol) | kind |
|---|---|---|---|
| CC(N)=C1OCCO1.Cl | 28.8 ± 0.6 | 23.6 ± 0.6 | loss of hydrogen chloride |
| CC(N)C(=O)OCCCl | 59.6 ± 0.6 | -11.0 ± 0.6 |  |
| C=CC1(Cl)OCCO1.N | 75.2 ± 0.6 | 21.7 ± 0.6 | loss of ammonia |
| C[C@@H]1NCCO[C@@]1(O)Cl | 76.2 ± 0.7 | -3.5 ± 0.6 |  |
| C/C(N)=C(/Cl)OCCO | 79.5 ± 0.7 | 16.8 ± 0.6 |  |
| CCOC(=O)C(C)(N)Cl | 89.1 ± 0.6 | -16.9 ± 0.6 |  |


Start: C[C@@](N)(CCN)[C@H](N)S

| product | barrier (kcal/mol) | reaction energy (kcal/mol) | kind |
|---|---|---|---|
| C[C@@](N)(CCN)[C@H]([NH3+])[S-] | 34.9 ± 0.6 | 15.4 ± 0.6 | [1,3] hydrogen shift |
| CC(N)(C=N)CCN.S | 40.6 ± 0.6 | 15.3 ± 0.6 | loss of hydrogen sulfide |


Start: C/C(=C/ON)CN

| product | barrier (kcal/mol) | reaction energy (kcal/mol) | kind |
|---|---|---|---|
| C[C@@H](CN)[C@H]1NO1 | 78.8 ± 0.6 | 0.6 ± 0.5 |  |


Start: CCC1(O)OCOC1=S

| product | barrier (kcal/mol) | reaction energy (kcal/mol) | kind |
|---|---|---|---|
| C=O.CCC(=O)C(=O)S | 37.3 ± 0.6 | 15.3 ± 0.7 | loss of formaldehyde |
| CCC(=O)C(=S)OCO | 46.8 ± 0.6 | 6.0 ± 0.7 |  |
| CCC1(OCO)OC1=S | 66.0 ± 0.7 | 25.7 ± 0.7 |  |
| CCC(O)(C=S)OC=O | 74.1 ± 0.6 | -0.6 ± 0.7 |  |
| CC.O=C1OCOC1=S | 88.5 ± 0.6 | 9.4 ± 0.6 | loss of ethane |


Start: Cc1ccc(CCS(C)=O)cc1

| product | barrier (kcal/mol) | reaction energy (kcal/mol) | kind |
|---|---|---|---|
| C=Cc1ccc(C)cc1.CSO | 36.4 ± 0.9 | 18.6 ± 0.9 |  |
| [CH2-][S+](O)CCc1ccc(C)cc1 | 49.7 ± 0.9 | 28.4 ± 0.9 | [1,3] hydrogen shift |
| Cc1ccc(C[CH-][S+](C)O)cc1 | 53.8 ± 0.8 | 28.6 ± 0.8 | [1,3] hydrogen shift |


Start: N=C1C[SiH-][NH+]=C1S

| product | barrier (kcal/mol) | reaction energy (kcal/mol) | kind |
|---|---|---|---|
| NC1=C([S-])[NH+]=[SiH]C1 | 8.0 ± 0.5 | -11.7 ± 0.5 | [1,4] hydrogen shift |
| N=C1C[Si-]=[NH+]C1=S.[H][H] | 41.0 ± 0.5 | 2.7 ± 0.5 | loss of hydrogen |
| CC(=N)C(=[SH+])N=[SiH-] | 71.2 ± 0.5 | 3.0 ± 0.5 |  |


Start: ClCOCC1=NCNO1

| product | barrier (kcal/mol) | reaction energy (kcal/mol) | kind |
|---|---|---|---|
| N/C=N\C(=O)COCCl | 48.2 ± 0.6 | -48.4 ± 0.6 |  |
| C=C1NCNO1.O=CCl | 56.5 ± 0.7 | 12.7 ± 0.6 |  |
| ClCOCC1=[NH+]C[N-]O1 | 69.6 ± 0.6 | 39.3 ± 0.6 | hydrogen shift |


Start: C=CC(O)(C#CN)CC

| product | barrier (kcal/mol) | reaction energy (kcal/mol) | kind |
|---|---|---|---|
| CC[C@@]1(O)C(=C=N)[C@H]1C | 46.3 ± 0.6 | 1.4 ± 0.6 |  |
| C=CC(=C=C=N)CC.O | 57.6 ± 0.6 | 7.3 ± 0.7 | loss of water |
| C#C.CCC(O)=C=CN | 64.7 ± 0.6 | 32.8 ± 0.7 | loss of acetylene |
| C#CN.C=CC(=O)CC | 68.8 ± 0.7 | 9.8 ± 0.6 |  |
| C=CC1(O)C=C(N)CC1 | 69.7 ± 2.1 | -37.0 ± 0.6 |  |
| C=CC(O)(C=C=N)CC | 74.7 ± 0.7 | -11.8 ± 0.6 |  |


Start: CC(=O)C(C)S.CC(=O)SCN

| product | barrier (kcal/mol) | reaction energy (kcal/mol) | kind |
|---|---|---|---|
| C=C(O[C@@](C)(O)[C@H](C)S)SCN | 38.2 ± 0.8 | 14.8 ± 0.8 | addition |
| CC(=O)[C@@H](C)S[C@](C)(O)SCN | 39.2 ± 0.8 | -0.8 ± 0.8 | addition |
| CC(=O)SC(C)C(C)=O.NCS | 41.0 ± 0.9 | 2.0 ± 0.8 |  |


Start: OC1(Cl)[CH-]C=C2[SH+]C21

| product | barrier (kcal/mol) | reaction energy (kcal/mol) | kind |
|---|---|---|---|
| O[C@@]1(Cl)C=C[C@H]2S[C@H]21 | 8.4 ± 0.6 | -59.7 ± 0.6 | [1,2] hydrogen shift |
| OC(Cl)/C=C\C1=CS1 | 58.7 ± 0.6 | -14.4 ± 0.6 |  |
| [O-]/C(Cl)=C/C=C1\C[SH+]1 | 82.8 ± 0.6 | -4.6 ± 0.6 |  |


Start: CO[C@@H]1C=C[C@H](C)N1N

| product | barrier (kcal/mol) | reaction energy (kcal/mol) | kind |
|---|---|---|---|
| C=O.CC1CC=CN1N | 47.1 ± 0.6 | 11.1 ± 0.6 | loss of formaldehyde |
| COC1C=CC(C)=N1.N | 65.6 ± 0.6 | -16.9 ± 0.6 | loss of ammonia |
| C[C@H]1C[C@H]2CO[C@H]2N1N | 98.7 ± 0.6 | -4.0 ± 0.6 |  |


Start: C/C=N/CSC=O

| product | barrier (kcal/mol) | reaction energy (kcal/mol) | kind |
|---|---|---|---|
| C=NC(C)OC=S | 36.0 ± 0.5 | 11.8 ± 0.5 | [3,3] sigmatropic shift |
| C=NCC.O=C=S | 42.0 ± 0.5 | -6.7 ± 0.5 |  |
| C/C=N/CS.[C-]#[O+] | 58.5 ± 0.5 | 7.3 ± 0.5 | loss of carbon monoxide |
| C/C=N/C=S.C=O | 65.0 ± 0.5 | 33.1 ± 0.5 | loss of formaldehyde |
| C[C@@H]1N=CS[C@@H]1O | 70.0 ± 0.5 | -9.9 ± 0.5 |  |